Loss of ethanol: 6 computed examples (gas phase, electronic energies; products apart; closed-shell steps only; machine-learned potential, ±0.03 eV)

(barrier, reaction energy; eV)
CCOC(NC)C(N)N → C/N=C\C(N)N.CCO: 2.41, 0.90
CCON(C)C(C)N → C/N=C(/C)N.CCO: 2.58, -1.22
CCOC(NC)C(N)N → C/N=C/C(N)N.CCO: 2.64, 0.65
CCON(C)C(C)N → C=NC(C)N.CCO: 2.65, -0.71
CCOC1(C)CC=N1 → C=C1CC=N1.CCO: 3.21, 1.02
CC[C@@H](C)[C@@](C)(N)CCO → CCC(C)C(C)=N.CCO: 4.40, 0.60